Calculated relative energies of isomers, kcal/mol (electronic energies, gas phase; best shapes found; ±0.6 kcal/mol)

OP1SCCC1C#CCl  0
OC1CCSP1C#CCl  20
OC1CCSP=C=C1Cl  21
O=CCCSP=C=CCl  23
O/C=C\CSP=C=CCl  29
CCSP(C#CCl)C=O  32
O=CCCSPC#CCl  34
OC(CC=S)P=C=CCl  45

---

C=[O+][BH2-]CC(=O)C(=N)N  0
B/C=C(\OCO)C(=N)N  11
B=CC(OCO)C(=N)N  34